Isomers by computed energy, kJ/mol (electronic energies, gas phase; best shapes found; machine-learned potential, ±3 kJ/mol)

isomer,energy
C[C@H]1CCC(=O)[C@H](Cl)N1,0
C=C(C)NC(Cl)C(C)=O,58
C=C1OC[C@H](C)N[C@H]1Cl,91
C[C@H]1CO[C@@]2(C)[C@H](Cl)N12,142
C[C@H]1CO[C@]2(C)[C@H](Cl)N12,151
C=C=C(Cl)NC(C)CO,218
C#C[C@H](Cl)N[C@@H](C)CO,222

isomer,energy
C=C(Br)CC=O,0
C=C(Br)/C=C\O,13
C=C(Br)/C=C/O,14
OC1(Br)C=CC1,55
OC1C=C(Br)C1,62
Br[C@H]1C[C@@H]2O[C@H]12,112